Calculated reaction energies (electronic energies, gas phase; relative to separate molecules; products apart, ions in contact; closed-shell steps only)

C=C=N/C=C(\C)CO

| product | reaction energy (kcal/mol) | kind |
|---|---|---|
| CC1=NC1/C(C)=C/O | 4.1 ± 0.6 |  |
| C=C=NCC1(C)CO1 | 11.9 ± 0.6 |  |
| CC#[N+][CH-]C1(C)CO1 | 30.4 ± 0.6 |  |


C=N/N=C/C.CC1(SS)CO1

| product | reaction energy (kcal/mol) | kind |
|---|---|---|
| C/C=N/NCSSC1(C)CO1 | -16.3 ± 0.8 | addition |
| CC=[N+]=NCCC(C)=O.[S-]S | 4.4 ± 2.1 |  |
| C=NN[C@H](C)C[C@]1(SS)CO1 | -13.1 ± 0.8 | addition |


C=C(CCC)NC(N)(O)F

| product | reaction energy (kcal/mol) | kind |
|---|---|---|
| C=C(CCC)NC(N)=O.F | -7.3 ± 0.7 | loss of hydrogen fluoride |
| CCCC(C)=N.NC(=O)F | -6.6 ± 0.7 |  |
| C=C(N)CCC.NC(=O)F | -2.7 ± 0.7 |  |
| CCCC(C)=N.N=C(O)F | 11.7 ± 0.7 |  |
| C=C(CCC)NC(=N)F.O | 11.2 ± 0.7 | loss of water |
| C=C(N)CCC.N=C(O)F | 15.5 ± 0.7 |  |
| C=C(CCC)/N=C(\N)F.O | 11.9 ± 0.7 | loss of water |
| C=C(CCC)/N=C(/N)F.O | 14.3 ± 0.7 | loss of water |


N#CN=C=CN.NC1=C(Cl)C1N

| product | reaction energy (kcal/mol) | kind |
|---|---|---|
| N/C=C1/N=C=N[C@]2(Cl)[C@H](N)[C@]12N | -37.2 ± 0.9 | [4+2] cycloaddition |